Computed reactions and their energies (gas phase, electronic energies; products in contact; ±0.4 kcal/mol)

[OH+]=[CH:1][C:2](F)(F)[F:3] → O[CH:1]([C+:2](F)F)[F:3] ([1,2] shift of a group): broken C2–F3; formed C1–F3; reaction energy 20.1 kcal/mol

[OH+]=[CH:1][C:2](F)(F)[F:3] → [FH:3].[OH+]=[C:1]=[C:2](F)F (loss of hydrogen fluoride): broken C1–H4, C2–F3; formed F3–H4; reaction energy 50.5 kcal/mol

FC(F)(F)[CH:1]=[OH+:2] → FC(F)(F)[C:1]#[O+:2].[H:3][H:4] (loss of hydrogen): broken C1–H3, O2–H4; formed H3–H4; reaction energy 36.4 kcal/mol